Calculated reaction energies (gas phase, no zero-point energy; products apart; closed-shell steps only; ±3 kJ/mol)

FC(F)(F)ON1CC1CCl
1. FC(F)(F)ON1CC(Cl)C1; ΔE = -20 kJ/mol
2. C/C(CCl)=N/OC(F)(F)F; ΔE = -99 kJ/mol
3. FC(F)(F)ONC/C=C/Cl; ΔE = -34 kJ/mol
4. ClCC1C=N1.OC(F)(F)F; ΔE = -42 kJ/mol
5. ClCC1=NC1.OC(F)(F)F; ΔE = -45 kJ/mol
6. C=C1CN1OC(F)(F)F.Cl; ΔE = +122 kJ/mol  (loss of hydrogen chloride)